Easiest reactions found, calculated (gas phase, electronic energies; reactants and products apart; closed-shell steps only; from a machine-learned potential)

{
  "reactant": "C/C=C1/CCN1C",
  "reactions_kj_mol": [
    {
      "product": "C/N=C1/CCC1C",
      "barrier": 232,
      "reaction_energy": -35,
      "error": 9,
      "type": "[1,3] shift of a group"
    },
    {
      "product": "C=NCC/C=C/C",
      "barrier": 344,
      "reaction_energy": -31,
      "error": 2
    }
  ]
}
{
  "reactant": "NCC(=S)CCl.O/C=C(\\F)CP",
  "reactions_kj_mol": [
    {
      "product": "NCC(S)(CCl)O/C=C(\\F)CP",
      "barrier": 113,
      "reaction_energy": -62,
      "error": 4,
      "type": "addition"
    },
    {
      "product": "N/C=C(/CCl)S[C@H](O)[C@@H](F)CP",
      "barrier": 113,
      "reaction_energy": -124,
      "error": 4,
      "type": "addition"
    },
    {
      "product": "NC[C@](S)(CCl)[C@@](F)(C=O)CP",
      "barrier": 135,
      "reaction_energy": -114,
      "error": 4,
      "type": "addition"
    }
  ]
}
{
  "reactant": "CC(CCF)OC(=O)CC(C)(C)C",
  "reactions_kj_mol": [
    {
      "product": "C/C=C/CF.CC(C)(C)CC(=O)O",
      "barrier": 222,
      "reaction_energy": 73,
      "error": 4
    }
  ]
}
{
  "reactant": "C[BH2-][S+]1CC1B(O)O",
  "reactions_kj_mol": [
    {
      "product": "C=CB(O)O.CBS",
      "barrier": 125,
      "reaction_energy": -55,
      "error": 2
    },
    {
      "product": "CBSCCB(O)O",
      "barrier": 194,
      "reaction_energy": -135,
      "error": 3
    },
    {
      "product": "C[BH2-]/[S+]=C\\CB(O)O",
      "barrier": 211,
      "reaction_energy": -3,
      "error": 9
    },
    {
      "product": "C[BH2-][SH+]CC1OB1O",
      "barrier": 287,
      "reaction_energy": 163,
      "error": 2
    }
  ]
}